Computed reactions and their energies (gas phase, electronic energies; relative to separate molecules; ±0.7 kcal/mol)

From CC(=O)C=N.O=CCN=O
  CC(=O)C(N)O/C=C\N=O   reaction energy -15.8 kcal/mol  (addition)
  CC(=O)C(N)O/N=C/C=O   reaction energy -35.2 kcal/mol  (addition)